Calculated barriers for different R in [R]C(C)OC(C)=O ([1,3] hydrogen shift) (gas phase, no zero-point energy; closed-shell steps only; lowest routes found)

R = ethynyl: C#CC(C)OC(C)=O → C#CC(C)OC(=C)O

R,barrier / kJ/mol,reaction energy / kJ/mol
amino,305 ± 2,+112 ± 2
methoxy,306 ± 1,+110 ± 1
methyl,307 ± 1,+112 ± 1
aminomethyl,307 ± 2,+115 ± 2
isopropyl,308 ± 2,+113 ± 2
isopropenyl,308 ± 2,+111 ± 2
tert-butyl,308 ± 2,+112 ± 2
vinyl,308 ± 1,+113 ± 1
trimethylsilyl,308 ± 3,+121 ± 3
methoxymethyl,308 ± 2,+122 ± 2
H,308 ± 1,+108 ± 1
propynyl,309 ± 2,+108 ± 2
chloromethyl,310 ± 2,+111 ± 2
ethynyl,311 ± 1,+114 ± 1
fluoromethyl,311 ± 2,+113 ± 2
methylthio,312 ± 2,+111 ± 2
2-hydroxyethyl,312 ± 2,+113 ± 2
silyl,312 ± 2,+117 ± 2
trifluoromethoxy,312 ± 3,+113 ± 3
carboxymethyl,313 ± 2,+122 ± 2
2-thienyl,313 ± 3,+109 ± 3
fluoro,314 ± 2,+106 ± 2
2-furyl,314 ± 2,+114 ± 2
trifluoromethyl,315 ± 3,+118 ± 3
cyanomethyl,315 ± 3,+114 ± 3
methoxycarbonyl,315 ± 2,+114 ± 2
chloro,316 ± 2,+108 ± 2
cyano,316 ± 2,+111 ± 2
bromo,316 ± 2,+108 ± 2
dihydroxyboryl,317 ± 3,+124 ± 3
carboxy,317 ± 2,+115 ± 2
acetoxy,317 ± 2,+112 ± 2
mercapto,317 ± 2,+119 ± 2
dimethylphosphino,317 ± 3,+112 ± 3
methylsulfonyl,321 ± 3,+117 ± 3